Loss of hydrogen fluoride, calculated (electronic energies, gas phase; relative to separate molecules; products apart, ions in contact; closed-shell steps only; machine-learned potential, ±0.7 kcal/mol)

(barrier, reaction energy; kcal/mol)
C/N=C(\Cl)OCl.OC/C=C(/O)F | C/N=C(\Cl)OCl.F.O=C=CCO | 21 | +7
O/C(S)=C(\S)C1(F)CCS1 | F.OC(=S)/C(S)=C1/CCS1 | 22 | -7
NC(F)SC1C=C1 | F.N=CSC1C=C1 | 37 | +11
C/C(=N\C(=O)F)OC#N | C=C(N=C=O)OC#N.F | 49 | +18
C=CCN(C)C(=O)CCF | C=CCN(C)C(=O)C=C.F | 61 | +14
CN(COC(F)(F)F)C(=O)CC(F)F | CN(COC(F)(F)F)C(=O)/C=C/F.F | 66 | +20
CC(C)(C)[SH+]CCF | C=C[SH+]C(C)(C)C.F | 66 | +8
CN(CC(F)F)C(=O)CP(C)C | CN(/C=C\F)C(=O)CP(C)C.F | 74 | +24
C/C(F)=C\[SiH](S)Cl | C=C=C[SiH](S)Cl.F | 74 | +27
CCC1=C([SiH3])C(F)=C(C)PC1 | CCC1=CPC(C)=C=C1[SiH3].F | 95 | +46